[1,5] shift of a group: 12 computed examples (electronic energies, gas phase; closed-shell steps only; from a machine-learned potential)

(barrier, reaction energy; eV)
[BH-]1=CCC=C[N+]#C1 | C=C/C=N\C1=CB1 | 2.26 ± 0.02 | 0.15 ± 0.02
BC(=C=C=O)CBC | BC(=C)C#COBC | 1.85 ± 0.02 | -0.61 ± 0.03
C=C=NCP1CN1C | C=C1[N-]CP(=C)=[N+]1C | 2.87 ± 0.09 | 0.59 ± 0.09
C=C1C=CC1(O)F | OC1=CC=C1CF | 3.34 ± 0.02 | 1.70 ± 0.02
CC1([SiH3])C=C(N)C=C1N | CC1=CC(N)=CC1(N)[SiH3] | 0.93 ± 0.03 | 0.26 ± 0.03
CC1([SiH3])C=C(N)C=C1N | CC1(N)C=C(N)C=C1[SiH3] | 2.08 ± 0.03 | 0.23 ± 0.03
CC1=NC1C#CC(O)=C(F)F | CC1=NC(F)(F)C(O)=C=C=C1 | 1.95 ± 0.09 | -0.87 ± 0.03
C=C1C/C1=C1\CC(=S)C1Cl | S=C1C=C(C2=C(CCl)C2)C1 | 1.76 ± 0.03 | -0.17 ± 0.03
CC1=C(N)N=CC1C | CC1=CC(C)N=C1N | 1.64 ± 0.02 | -0.40 ± 0.02
CO/C(F)=C\C(=O)C(C)O | CO/C(=C\C(=O)F)C(C)O | 2.15 ± 0.03 | -0.43 ± 0.03
CC1(Cl)C=C(Cl)C=CO1 | CC1C=C(Cl)C=C(Cl)O1 | 3.15 ± 0.03 | 0.24 ± 0.03
CC1=C(N)N=CC1C | CC1(C)C=CN=C1N | 2.15 ± 0.02 | -0.20 ± 0.02